Easiest reactions found, calculated (gas phase, electronic energies; products apart; from a machine-learned potential, ±2 kJ/mol)

reaction, reaction energy, barrier (kJ/mol)
O=C1C2CSNN12>>C=CC(=O)/N=[NH+]\[S-],-39,66
O=C1C2CSNN12>>O=C1N=CCSN1,-219,97
O=C1C2CSNN12>>C1=NNSC1.[C-]#[O+],-96,118
O=C1C2CSNN12>>O=C1CCSN=N1,-119,188
OC1(Br)CSCO1>>Br.O=C1CSCO1,4,80
OC1(Br)CSCO1>>Br.OC1=CSCO1,106,116
OC1(Br)CSCO1>>O=C(Br)CSCO,0,182
OC1(Br)CSCO1>>OCS/C=C(\O)Br,67,314
OC1(Br)CSCO1>>BrC1=CSCO1.O,107,319
OC1(Br)CSCO1>>CSCOC(=O)Br,-9,349